Calculated relative energies of isomers, kcal/mol (gas phase, no zero-point energy; best shapes found; machine-learned potential)

CC(=O)SC(C)F  0.0
CC(=O)SCCF  1.1 ± 0.5
CC(=S)OCCF  14.3 ± 0.5
C=C(O)SCCF  22.4 ± 0.5

---

CC1=N[Si](C)(C)CC(=O)SC1  0.0
C=C(O[Si](C)(C)C)SCC#N  7.8 ± 0.8
C[Si](C)(C)CC(=O)SCC#N  11.4 ± 0.8
C[Si](C)(C)/C=C(\O)SCC#N  31.1 ± 0.8
C=C=NOC(=S)C[Si](C)(C)C  85.3 ± 0.8
C[Si](C)(C)CC1(O)N=C=CS1  85.3 ± 2.1

---

C#CC1=NOC(N)C1  0.0
C#CC(/C=C/N)=N/O  8.8 ± 0.6
C#CC1=[N+]([O-])C(N)C1  22.1 ± 0.6
C=C=C(CC=N)N=O  26.1 ± 0.6
C#C[C@@]1(N=O)C[C@H]1N  37.4 ± 0.6
C#CC1(N[O-])CC1=[NH2+]  79.3 ± 2.1

---

CC(=O)SCS  0.0
CC1(O)SCS1  11.2 ± 0.4
CC(=S)OCS  11.8 ± 0.4
C=C(O)SCS  21.4 ± 0.4